Isomers, calculated energies in kcal/mol (electronic energies, gas phase; best shapes found; ±0.6 kcal/mol)

| isomer | energy |
|---|---|
| COCC/C=C/N=C\F | 0.0 |
| COCC/C=C\N=C\F | 0.4 |
| COC/C=C/C=N\CF | 6.7 |
| C=N/C=C\C(F)COC | 9.0 |
| COCC1C=CN1CF | 20.2 |